Computed reactions, easiest found (electronic energies, gas phase; relative to separate molecules)

Start: C1OCN2OC12.FCN1CC1P
* O[C@H]1COCN1P[C@H]1CN1CF, activation energy 40.2 ± 2.2 kcal/mol   ΔE -65.2 ± 0.9 kcal/mol